Computed reactant, transition state and product (gas phase, no zero-point energy; ±1.4 kcal/mol)

FC(=C=S)[C@]12CC[C@H](C1)O2 → C=C(CCC=O)C(F)=C=S

17
reactant, positions in Å
F 1.54 1.33 -2.03
C 1.53 0.28 -1.19
C 2.60 -0.48 -1.09
S 3.85 -1.40 -0.93
C 0.30 0.07 -0.41
C -0.39 1.30 0.21
C -1.66 0.57 0.72
C -1.30 -0.83 0.24
C 0.16 -1.00 0.67
O -0.82 -0.57 -1.12
H 0.21 1.75 1.00
H -0.60 2.05 -0.55
H -1.78 0.63 1.80
H -2.57 0.93 0.24
H -2.03 -1.63 0.30
H 0.57 -1.96 0.35
H 0.45 -0.75 1.69

17
transition state, 37.7 kcal/mol above the reactant
F 1.88 1.60 -1.60
C 1.71 0.46 -0.90
C 2.71 -0.46 -0.98
S 3.83 -1.51 -1.08
C 0.58 0.29 -0.14
C -0.44 1.35 0.14
C -1.68 0.53 0.56
C -1.31 -0.93 0.17
C 0.20 -0.97 0.54
O -1.38 -1.07 -1.17
H -0.11 1.98 0.97
H -0.60 1.99 -0.72
H -1.84 0.58 1.63
H -2.58 0.85 0.05
H -1.96 -1.63 0.70
H 0.69 -1.85 0.13
H 0.35 -0.92 1.62

17
product, -10.1 kcal/mol relative to the reactant
F 2.05 1.91 -0.93
C 1.97 0.58 -0.68
C 2.92 -0.21 -1.15
S 4.01 -1.17 -1.71
C 0.79 0.14 0.07
C -0.45 0.97 -0.15
C -1.68 0.49 0.59
C -2.31 -0.75 0.00
C 0.87 -0.95 0.85
O -1.99 -1.23 -1.06
H -0.22 1.99 0.15
H -0.66 1.00 -1.22
H -1.48 0.31 1.65
H -2.45 1.26 0.57
H -3.12 -1.19 0.60
H 1.80 -1.47 0.98
H -0.00 -1.35 1.35

Bond lengths, start to saddle to product (Å; atoms in order): C5–O10 1.47, 2.60, 3.30; C8–C9 1.54, 1.55, 3.29